Calculated reaction path (gas phase, electronic energies; ±0.7 kcal/mol)

CN(N)C(Cl)(Cl)C1NCN1 → CN(N)C(Cl)=C1NCN1.Cl (loss of hydrogen chloride)

Reactant (Å):
C 1.687 -0.276 0.702
N 1.039 0.983 0.355
N 1.638 2.043 1.085
C -0.360 0.996 0.344
Cl -0.922 2.533 -0.387
Cl -1.101 0.933 2.049
C -1.091 -0.124 -0.409
N -0.981 -1.488 0.117
C -0.874 -1.943 -1.286
N -0.488 -0.570 -1.669
H 2.754 -0.089 0.649
H 1.422 -0.606 1.710
H 1.406 -1.041 -0.010
H 1.150 2.155 1.973
H 1.504 2.892 0.555
H -2.128 0.221 -0.502
H -1.803 -1.799 0.614
H -1.826 -2.272 -1.717
H -0.106 -2.695 -1.462
H -0.933 -0.205 -2.499

Transition state (Å), 25.6 kcal/mol above it:
C 1.614 -0.313 1.369
N 1.174 0.906 0.703
N 1.253 2.045 1.538
C 0.431 0.874 -0.389
Cl 0.103 2.356 -1.174
Cl -1.911 0.474 1.666
C -0.440 -0.181 -0.778
N -0.302 -1.610 -0.553
C -1.188 -1.790 -1.732
N -0.964 -0.373 -2.108
H 2.624 -0.140 1.729
H 0.952 -0.519 2.209
H 1.597 -1.134 0.660
H 0.306 2.224 1.871
H 1.554 2.833 0.978
H -1.248 0.248 0.135
H -0.738 -1.884 0.322
H -2.222 -2.019 -1.467
H -0.807 -2.501 -2.459
H -1.803 0.156 -2.304

Product (Å), at 9.9 kcal/mol:
C 2.050 -0.324 0.965
N 1.435 0.919 0.541
N 1.099 1.731 1.664
C 0.470 0.833 -0.463
Cl 0.240 2.291 -1.398
Cl -2.604 0.739 1.195
C -0.193 -0.254 -0.893
N -0.342 -1.584 -0.414
C -1.475 -1.718 -1.363
N -1.003 -0.480 -2.021
H 2.942 -0.078 1.533
H 1.397 -0.930 1.605
H 2.317 -0.905 0.087
H 0.138 1.559 1.949
H 1.159 2.696 1.367
H -1.539 0.825 0.459
H -0.562 -1.685 0.565
H -2.451 -1.620 -0.886
H -1.427 -2.602 -1.992
H -1.664 0.235 -2.284

Changing bonds at start, saddle and product (Å; atoms numbered as listed): C4–Cl6 1.86, 3.14, 3.50; C7–H16 1.10, 1.29, 2.19; Cl6–H16 2.84, 1.68, 1.30


CC[C@]1(C)CS[C@H](O)N1O → CCC1(C)CSC(=O)N1.O (loss of water)

Reactant (Å):
C -1.611 -1.859 -0.380
C -1.530 -0.338 -0.386
C -0.280 0.233 0.281
C -0.171 -0.243 1.729
C -0.295 1.773 0.224
S 1.428 2.294 0.417
C 2.058 0.572 0.111
O 3.167 0.554 -0.704
N 0.938 -0.204 -0.428
O 0.805 0.235 -1.796
H -2.477 -2.192 -0.950
H -1.708 -2.255 0.629
H -0.719 -2.298 -0.826
H -2.392 0.083 0.138
H -1.571 0.033 -1.409
H -1.145 -0.146 2.209
H 0.132 -1.288 1.771
H 0.541 0.355 2.295
H -0.902 2.187 1.028
H -0.678 2.115 -0.734
H 2.349 0.123 1.055
H 2.899 0.972 -1.529
H 0.979 -0.575 -2.281

Transition state (Å), 55.1 kcal/mol above it:
C -1.491 -1.846 -0.388
C -1.415 -0.326 -0.384
C -0.228 0.264 0.386
C -0.215 -0.244 1.839
C -0.264 1.797 0.340
S 1.439 2.361 0.570
C 2.113 0.682 0.029
O 3.066 0.668 -0.822
N 1.024 -0.206 -0.196
O 0.978 0.293 -2.149
H -2.315 -2.176 -1.019
H -1.659 -2.245 0.610
H -0.571 -2.285 -0.772
H -2.316 0.093 0.071
H -1.368 0.054 -1.403
H -1.209 -0.106 2.262
H 0.047 -1.298 1.883
H 0.502 0.329 2.424
H -0.902 2.193 1.129
H -0.638 2.135 -0.626
H 2.319 0.150 1.027
H 1.968 0.480 -1.943
H 0.951 -0.635 -2.404

Product (Å), at -55.7 kcal/mol:
C -1.862 -2.227 0.235
C -1.899 -0.724 -0.002
C -0.632 0.019 0.424
C -0.308 -0.186 1.901
C -0.778 1.517 0.117
S 0.883 2.151 -0.231
C 1.457 0.529 -0.678
O 2.546 0.292 -1.150
N 0.492 -0.392 -0.411
O 4.134 2.410 -2.300
H -2.777 -2.689 -0.131
H -1.768 -2.469 1.292
H -1.034 -2.696 -0.298
H -2.747 -0.287 0.531
H -2.052 -0.525 -1.064
H -1.168 0.073 2.520
H -0.037 -1.221 2.105
H 0.532 0.447 2.187
H -1.199 2.048 0.969
H -1.409 1.677 -0.756
H 0.786 -1.355 -0.440
H 3.641 1.673 -1.913
H 5.015 2.060 -2.435

Changing bonds at start, saddle and product (Å; atoms numbered as listed): C7–H21 1.08, 1.15, 2.01; O8–H22 0.96, 1.58, 1.92; N9–O10 1.44, 2.02, 4.97; N9–H21 2.07, 1.82, 1.01; O10–H22 2.24, 1.03, 0.97


C=NP1OCSCC1C → C=CCSCO/P=N\C

Reactant (Å):
C -0.587 2.651 -1.182
N -0.067 2.256 -0.093
P 0.967 0.935 0.041
O 0.678 0.117 -1.378
C 1.277 -1.165 -1.418
S 0.406 -2.373 -0.397
C 0.572 -1.507 1.189
C -0.044 -0.098 1.193
C -1.538 -0.114 0.905
H -0.448 2.135 -2.133
H -1.205 3.544 -1.175
H 1.230 -1.528 -2.441
H 2.321 -1.104 -1.098
H 1.628 -1.472 1.463
H 0.058 -2.139 1.913
H 0.138 0.328 2.184
H -1.974 0.868 1.073
H -1.735 -0.410 -0.124
H -2.037 -0.831 1.560

Transition state (Å), 43.0 kcal/mol above it:
C -1.013 2.151 -0.666
N 0.193 2.267 -0.033
P 1.209 1.063 -0.003
O 0.897 0.198 -1.387
C 1.425 -1.109 -1.454
S 0.400 -2.295 -0.566
C 0.575 -1.540 1.064
C -0.132 -0.194 1.249
C -1.460 -0.039 0.820
H -1.023 1.792 -1.695
H -1.714 2.962 -0.483
H 1.446 -1.417 -2.495
H 2.437 -1.140 -1.041
H 1.639 -1.446 1.287
H 0.158 -2.261 1.766
H 0.115 0.268 2.200
H -1.481 1.137 -0.086
H -1.873 -0.771 0.136
H -2.163 0.465 1.470

Product (Å), at 17.0 kcal/mol:
C -0.962 2.673 -1.193
N 0.303 2.487 -0.518
P 1.237 1.282 -0.418
O 0.640 0.051 -1.328
C 1.303 -1.205 -1.261
S 0.396 -2.460 -0.353
C 0.606 -1.853 1.335
C -0.409 -0.861 1.833
C -1.461 -0.399 1.164
H -0.850 2.555 -2.271
H -1.348 3.669 -0.988
H 1.408 -1.587 -2.273
H 2.293 -1.088 -0.813
H 1.615 -1.439 1.422
H 0.588 -2.739 1.971
H -0.234 -0.522 2.848
H -1.692 1.935 -0.855
H -1.665 -0.714 0.151
H -2.134 0.308 1.627

Bond lengths, start to saddle to product (Å; atoms in order): P3–C8 1.85, 2.22, 3.52; C9–H17 1.09, 1.49, 3.10; C1–H17 3.19, 1.26, 1.09